Calculated reactions, lowest barriers found (gas phase, electronic energies; products apart; machine-learned potential, ±0.8 kcal/mol)

Reactions of CN(C)C(/C=C(\N)S)C(=O)O

| product | barrier (kcal/mol) | reaction energy (kcal/mol) | kind |
|---|---|---|---|
| CN(C)C(CC(=[NH2+])S)C(=O)[O-] | 28.5 | 21.2 | [1,4] hydrogen shift |
| CN(C)C(/C=C(\[NH3+])[S-])C(=O)O | 34.9 | 10.7 | [1,3] hydrogen shift |
| CN(C)/C=C/C(=N)S.O=CO | 44.8 | 14.5 | loss of formic acid |
| CN(C)C(CC(N)=S)C(=O)O | 45.7 | -16.7 | [1,3] hydrogen shift |
| CN(C)C1C=C(S)NC1=O.O | 48.3 | 8.3 | loss of water |